Isomers, calculated energies in kJ/mol (electronic energies, gas phase; best shapes found; from a machine-learned potential)

C/C=[S+]\C  0
C[S+]1CC1  3 ± 1
C=[S+]CC  39 ± 1

---

NB(CC(P)=S)OC(=O)O  0
NB1CC(O)(P)SC(=O)O1  6 ± 3
CB(N)OC(=O)SC(=O)P  14 ± 3
NB(CC(=O)P)OC(=O)S  19 ± 3
NB(CC(=O)P)OC(O)=S  53 ± 3
NB(CC(O)=P)OC(O)=S  78 ± 3

---

C[SiH2]/C=C(\N)C(C)N  0
C[SiH2]CC(=N)C(C)N  4 ± 2
C[SiH2]C[C@@]1(N)N[C@H]1C  68 ± 2

---

CC(=O)C(C)[NH3+]  0
CC(O)CC=[NH2+]  20 ± 2
C/C([NH3+])=C(\C)O  27 ± 2
CC(C)C([NH3+])=O  38 ± 2
C=C(O)C(C)[NH3+]  39 ± 2

---

CSC(=C=C=O)CCN  0
COC=C=C(S)CC=N  86 ± 3
COC#CC(=S)CCN  123 ± 3
COC=C=C1SC1CN  124 ± 3
COC#C/C(S)=C\CN  144 ± 3
NCCC(S)=C=C1CO1  166 ± 3
CO[C]C1NCCC1=S  181 ± 3
COC#CC1(S)CCN1  186 ± 3

---

C[C@H]1O[C@H](F)CC1=S  0
FC1CC(=S)CCO1  7 ± 2
F[C@@H]1C[C@@]2(S)C[C@H]2O1  70 ± 2
C[C@@H](F)O[C@@H]1CC1=S  176 ± 2
OC(F)CC1(S)C=C1  197 ± 2

---

[NH+]#CC1=[PH]=C1/C=C(\[O-])Cl  0
N=C=CPC#CC(=O)Cl  16 ± 3
NC#CP1=CC=1C(=O)Cl  53 ± 3
NC#CPC#CC(=O)Cl  61 ± 3
NC#CPC1=C(Cl)C1=O  119 ± 3
[NH2+]=C=C=PC=C=C([O-])Cl  173 ± 9
NC1=C2PC2=C=C(Cl)O1  204 ± 3

---

CO/N=C(\O)P1CO1  0
CO/N=C(\O)PC=O  2 ± 2
CON([C]O)P1CO1  114 ± 2

---

N=C1N=CNC(=S)C1=C=S  0
NC1=NC=NC(=S)C1=C=S  9 ± 3
N=C1N=CN=C(S)C1=C=S  49 ± 3
N#CC(=C=S)C(=S)NC=N  81 ± 3

---

O/N=C/C1CC(F)=NN1  0
N=NC1(F)CC=CN1O  69 ± 3
ON1[C@@H]2C=C[C@@]1(F)NN2  79 ± 3
[NH2+]=NC1(F)CC=CN1[O-]  126 ± 9